Lowest calculated barriers found (gas phase, no zero-point energy; products apart; closed-shell steps only; machine-learned potential)

reaction, barrier, reaction energy (kcal/mol)
CO/C(C)=C(\C=N)OC>>CN/C=C(/OC)C(C)=O,57.5 ± 0.7,-20.7 ± 0.6
CO/C(C)=C(\C=N)OC>>CO/C(=C/N)C1(C)CO1,57.8 ± 2.1,3.2 ± 0.6
CO/C(C)=C(\C=N)OC>>C/[NH+]=C\C([O-])=C(\C)OC,62.5 ± 0.6,9.2 ± 0.6
CO/C(C)=C(\C=N)OC>>COC(C)(C=N)C(C)=O,73.3 ± 0.7,-21.1 ± 0.6
CO/C(C)=C(\C=N)OC>>COC(C)(C)C(=O)C=N,76.2 ± 0.6,-18.4 ± 0.6
CO/C(C)=C(\C=N)OC>>C=C([OH+]C)/C(=C\[NH-])OC,79.8 ± 0.7,72.0 ± 0.6
C=C1CC(O)(COC)C1>>C=C(C)CC(=O)COC,48.5 ± 0.4,-14.3 ± 0.4
C=C1CC(O)(COC)C1>>C=C(C)/C=C(/O)COC,73.9 ± 0.4,-5.4 ± 0.4
C=C1CC(O)(COC)C1>>C=C1C=C(COC)C1.O,74.1 ± 0.4,19.1 ± 0.4
C=C1CC(O)(COC)C1>>C=C1CC(=O)C1.COC,99.1 ± 0.4,16.5 ± 0.4
CC1=C(O)[C@@](C)(CF)[C@@H]1C>>C/C=C(C)\C(O)=C(\C)CF,38.2 ± 0.7,-3.1 ± 0.7
CC1=C(O)[C@@](C)(CF)[C@@H]1C>>C[C@@H]1[C@@H](C)C(=O)[C@@]1(C)CF,68.4 ± 0.7,-11.3 ± 0.7
CC1=C(O)[C@@](C)(CF)[C@@H]1C>>CC(=C=O)[C@@H](C)[C@H](C)CF,77.9 ± 0.7,-4.4 ± 0.7